Isomers, calculated energies in kJ/mol (gas phase, no zero-point energy; best shapes found; from a machine-learned potential)

CC/N=C/C(C)(C)N < CCNC1NC1(C)C < CC/N=[C-]/C(C)(C)[NH3+]
0, 67 ± 2, 266 ± 2

---

FCC1=NOCN1 < C=N/C(CF)=N\O < O=NC1(F)CNC1 < O=NC1(CF)CN1 < C=[NH+]/C(CF)=N/[O-] < [O-]NC1(CF)C=[NH+]1
0, 48 ± 2, 145 ± 2, 146 ± 2, 148 ± 2, 341 ± 9

---

C=C(NC)/C(C)=C(\C)CC < CCC1(C)CC(NC)=C1C < CC[C@H](C)[C@@]1(C)C/C1=N\C
0, 18 ± 3, 71 ± 3

---

C=C(O)CC=N < C=CC/C=N/O < C=C(C)/C=[NH+]/[O-] < C=C1CC1NO
0, 133 ± 2, 151 ± 2, 263 ± 2

---

C/N=C1\SC1C < C=NC(C)C=S < CC1C(=S)N1C
0, 14 ± 2, 53 ± 2

---

C[C@H]1[C@@H]2CO[C@@H](C2)[C@@H]1O < C[C@@H]1CC[C@H]1COC=O < C[C@H]1[C@@H]2CO[C@H](O)[C@H]1C2 < C[C@H]1[C@H](CO)C[C@@H]1C=O
0, 21 ± 2, 51 ± 2, 65 ± 2

---

O/C=C1/CC=CCC1 < C=CC1=C(CO)CC1 < OCC12CC=C1CC2
0, 108 ± 1, 241 ± 1

---

CNCC(=N)NC=O < C=NCC(=N)NCO < CN1CC(N)=NCO1 < CN1CC(=N)NCO1 < CN1C=C(N)NCO1 < C=NOCNC(=C)N
0, 65 ± 2, 163 ± 2, 181 ± 2, 215 ± 2, 232 ± 2

---

O=C1SN2CC1C2 < O=C1CN2CC1S2 < C=[N+]([S-])CC=C=O < OC1=C2CN(C2)S1
0, 21 ± 2, 58 ± 2, 295 ± 2

---

CC1=C(Br)[C@@H](F)O[C@@H](O)C1 < C[C@]12C[C@H]1O[C@H](F)[C@@]2(O)Br < CC1([C@](O)(Br)[C@H](O)F)C=C1
0, 72 ± 3, 189 ± 3